Loss of methylamine: 12 computed examples (electronic energies, gas phase; products apart; closed-shell steps only; machine-learned potential)

barrier, reaction energy in kJ/mol
C#CC(O)(CN)NC | C#CC(=O)CN.CN | 164 ± 2 | +51 ± 2
C[Si](C)(S)CN | CN.C[Si](C)=S | 230 ± 2 | +96 ± 2
C=CCC(N)(CC)NC | C=CCC(=N)CC.CN | 233 ± 3 | +61 ± 3
NCOCOCBr | CN.O=COCBr | 248 ± 2 | -11 ± 2
C=CCC(N)(CC)NC | C=C/C=C(\N)CC.CN | 264 ± 3 | +50 ± 3
COCOCN | CN.COC=O | 270 ± 2 | -22 ± 2
C#CCCOCOCN | C#CCCOC=O.CN | 272 ± 3 | -18 ± 3
CSCOCOCN | CN.CSCOC=O | 288 ± 2 | -16 ± 2
CSC(C)(S)CN | CN.CSC(C)=S | 299 ± 2 | +54 ± 2
CO[C@@](C)(Cl)[C@@H](C)CN | C=CC(C)(Cl)OC.CN | 354 ± 9 | +113 ± 3
NCC1(O)CNC1 | CN.O=C1CNC1 | 406 ± 2 | +73 ± 2
C=CC(O)(CN)C[SiH3] | C=CC(=O)C[SiH3].CN | 407 ± 2 | +46 ± 2